Isomers, calculated energies in kJ/mol (gas phase, electronic energies; best shapes found; from a machine-learned potential, ±2 kJ/mol)

| isomer | energy |
|---|---|
| C=C(N)C(C)(O)CC | 0 |
| CC/C(C)=C(\N)CO | 20 |
| CC[C@@H](C)[C@]1(N)CO1 | 55 |
| CCC(C)C(=[NH2+])C[O-] | 194 |
| CC/C(C)=C(\[NH3+])[CH-]O | 292 |

---

| isomer | energy |
|---|---|
| CC1CCC[SiH2]C1 | 0 |
| C=CCC(C)C[SiH3] | 116 |
| C[C@@H]1C[C@H](C)[C@H]1[SiH3] | 120 |
| C[C@H]1C[C@H](C[SiH3])C1 | 127 |

---

| isomer | energy |
|---|---|
| C=C1OCCC(SC)C1(C)C | 0 |
| C=C(CC=O)C(C)(C)CSC | 24 |
| C=COC(=C)C(C)(C)CSC | 72 |
| CSCC(C)(C)[C-]1CCC=[O+]1 | 195 |

---

| isomer | energy |
|---|---|
| CO/C([O-])=N/C1=C(O)[NH+]=CC1 | 0 |
| C=CNC(O)=C=NC(=O)OC | 112 |
| C/C=[NH+]\C([O-])=C=NC(=O)OC | 154 |